Isomers, calculated energies in kJ/mol (gas phase, no zero-point energy; best shapes found; ±3 kJ/mol)

| isomer | energy |
|---|---|
| C=C/C=C\C(=O)OC(F)(F)F | 0 |
| FC(F)(F)OC1=CC=CCO1 | 52 |
| O=C(OC(F)(F)F)C1C=CC1 | 53 |
| O=C=C/C=C\COC(F)(F)F | 73 |
| FC(F)(F)O[C@@]12CC=C[C@@H]1O2 | 92 |
| C=C=C/C=C(\O)OC(F)(F)F | 139 |